Calculated reactions, lowest barriers found (gas phase, electronic energies; relative to separate molecules; products apart, ions in contact; closed-shell steps only; from a machine-learned potential)

product, reaction energy, barrier (kcal/mol)

Reactions of C=CP(C)[SiH2]O
C/P=C/C[SiH2]O	+1.1 ± 0.4	33.5 ± 0.4  ([1,3] shift of a group)
C=C[PH+](C)[SiH2][O-]	+24.6 ± 0.4	47.9 ± 0.4  ([1,3] hydrogen shift)
C/C=P(/C)=[SiH]\O	+32.5 ± 0.4	50.5 ± 0.4  ([1,4] hydrogen shift)
CP1CCO[SiH2]1	-6.2 ± 0.4	70.6 ± 0.4

---

Reactions of C=C(O)C(C)BO
C/C=C(/O)CBO	+1.9 ± 0.5	27.1 ± 0.5  ([1,3] shift of a group)
C=C=CC.OBO	+1.0 ± 0.5	44.4 ± 0.5
CC(=O)C(C)BO	-12.7 ± 0.5	57.9 ± 0.5  ([1,3] hydrogen shift)
C[C@@H]1B(O)C[C@@H]1O	+4.5 ± 0.5	59.8 ± 0.5
C[C@@H]1B(O)[C@@]1(C)O	+26.7 ± 0.5	61.1 ± 0.5
C=C=C(C)BO.O	+24.3 ± 0.5	67.3 ± 0.5  (loss of water)

---

Reactions of NCO/C=C/S.O/N=C/S
NCO[C@@H](C=S)[C@H](S)NO	-14.2 ± 0.7	17.6 ± 0.7  (addition)
NCOC(C=S)N(O)CS	-11.3 ± 0.7	22.3 ± 0.7  (addition)
NCOCC(S)N(O)C=S	-25.2 ± 0.7	24.4 ± 0.7  (addition)

---

Reactions of N#C[C@@]12OCC[C@@H]1CO2
C=O.N#CC1=CCCO1	+16.6 ± 0.6	57.0 ± 2.1  (retro-[2+2] cycloaddition)
C=CCCOC(=O)C#N	-8.2 ± 0.6	58.4 ± 0.6
N#CC(=O)C1CCOC1	-8.8 ± 0.6	70.8 ± 0.6
N=C=C1OCC1CC=O	+37.7 ± 0.6	84.5 ± 0.7
N=C=C1OCC=CCO1	+40.8 ± 0.6	90.2 ± 2.1

---

Reactions of C/N=N/C=C/P.F[C@@H]1[C@H]2CSN12
CN/N=C\[C@@H](P)[C@@H]1SN2[C@H]1[C@H]2F	-22.4 ± 0.8	39.3 ± 0.8  (addition)
CN[N-]/C=C/P.FC1=[N+]2SCC12	+53.4 ± 2.2	53.8 ± 2.8  (hydrogen transfer between molecules)
CN/N=C/[C@@H](P)[C@@]1(F)[C@H]2CSN21	-24.1 ± 0.8	61.4 ± 2.2  (addition)

---

Reactions of CN/C(=N\O)C(C)(C)N
C.CC(C)(N)C(=N)N=O	+31.7 ± 2.1	77.1 ± 2.1  (loss of methane)
C=C(C)/C(=N/O)NC.N	+19.8 ± 0.6	79.7 ± 0.6  (loss of ammonia)